Calculated relative energies of isomers, kJ/mol (gas phase, electronic energies; best shapes found; from a machine-learned potential, ±2 kJ/mol)

C=CN/C=C/OC < CO[C@@H]1C=C[C@@H]1N < CO[C@@H]1C[C@@H]2N[C@@H]21 < COC1[CH-][NH+]=CC1
0, 21, 53, 61

N[C@@]1(O)N=CP[C@H]1O < NN1CPC(O)C1=O < NC1=[N+]([O-])CPC1O < N=C1ONCPC1O ≈ NC1=C(O)PCN1O < N[C@@]12ON1CP[C@H]2O < NC12C=[PH](O)CN1O2 < N[C@@]1(N=O)CP[C@H]1O
0, 30, 138, 163, 163, 188, 191, 238

FC1=NC(F)(Cl)CC(S)=C1 < FC1=NC(F)(Cl)CC(=S)C1 < FC1=NC(F)(CCl)C(=S)C1 < C=C1CC(F)(/N=C(/F)Cl)S1
0, 8, 26, 111

CC(=O)C[C@](C)(O)[C@@H](C)CO < CC(=O)C(C)(CO)C(C)(C)O < CC1(CO)[C@@](C)(O)C[C@]1(C)O
0, 17, 56